Calculated relative energies of isomers, kcal/mol (electronic energies, gas phase; best shapes found; ±0.6 kcal/mol)

isomer,energy
CCN1CCC(=O)C1C,0
CCN1CCC(=O)CC1,0
CC1N2CCC1(O)CC2,6